Isomers, calculated energies in kJ/mol (gas phase, electronic energies; best shapes found; ±1.8 kJ/mol)

C=C/C=C/CN < C=C/C=C\CN < NCC1C=CC1 < N[C@@H]1[C@H]2CC[C@@H]12 < C1C[C@@H]2NC[C@H]12
0, 6, 50, 63, 78

---

CC(Br)C=C=S < C=C(S)/C=C/Br < S=C1CC(Br)C1 < SC1=CC(Br)C1 < SC1(Br)C=CC1
0, 2, 5, 24, 46

---

C=CC(=C)c1cccs1 < C1=C(c2cccs2)CC1 < C=C=CC(=S)C1=CCC1
0, 27, 217

---

CC1(C=O)C=CCO1 < CC1=C[C@@H]2CO[C@H]1O2 < C[C@]12C=CCO[C@H]1O2
0, 34, 52